Computed activation energies (gas phase, no zero-point energy; relative to separate molecules; machine-learned potential)

reactant: O=C=NC(P)[O:1][NH:2][CH2:3][SiH3:4]
product: O=C=NC(P)[O:1][SiH3:4].[NH:2]=[CH2:3]
bonds: broken O1–N2, C3–Si4; formed O1–Si4
barrier: 34 ± 1 kcal/mol

reactant: O=C=NC(P)[O:1][NH:2][CH2:3][SiH3:4]
product: O=C=NC(P)[OH:1].[N:2](=[CH2:3])[SiH3:4]
bonds: broken O1–N2, N2–H5, C3–Si4; formed O1–H5, N2–Si4
barrier: 38 ± 1 kcal/mol

reactant: O=C=NC(P)[O:1][NH:2][CH2:3][SiH3]
product: O=C=NC(P)[OH:1].[SiH3][CH:3]=[NH:2]
bonds: broken O1–N2, C3–H4; formed O1–H4
barrier: 55 ± 1 kcal/mol

reactant: O=C=N[CH:1](P)O[NH:2]C[SiH3]
product: O=[C-]/N=[C:1](/P)O[NH2+:2]C[SiH3]
bonds: broken C1–H3; formed N2–H3
barrier: 61 ± 1 kcal/mol

reactant: CC(C)O[CH:1]=[S:2].N=c1oosc(=[NH:3])oo1
product: CC(C)O[CH:1]([SH:2])/[N:3]=c1\ooc(=N)oos1
bonds: broken N3–H4; formed C1–N3, S2–H4
barrier: 48 ± 1 kcal/mol

reactant: C/[CH:1]=[N:2]/[O:3]C1CC1
product: C1CC1[OH:3].C[C:1]#[N:2]
bonds: broken C1–H4, N2–O3; formed O3–H4
barrier: 43 ± 2 kcal/mol

reactant: C(/[CH3:1])=[N:2]\OC1CC1
product: C(=[CH2:1])[NH:2]OC1CC1
bonds: broken C1–H3; formed N2–H3
barrier: 70 ± 1 kcal/mol

reactant: C/[CH:1]=N/[O:2][CH:3]1C[CH2:4]1
product: C1[CH:3]=[CH:4]1.C[CH2:1]N=[O:2]
bonds: broken O2–C3, C4–H5; formed C1–H5
barrier: 76 ± 1 kcal/mol

reactant: CC[C:1]1=CC=N[CH2:2]1
product: CC[CH:1]1C=CN=[CH:2]1
bonds: broken C2–H3; formed C1–H3
barrier: 31 ± 1 kcal/mol

reactant: CCC1=CC=[N:1][CH2:2]1
product: CCc1cc[nH:1][cH:2]1
bonds: broken C2–H3; formed N1–H3
barrier: 36 ± 1 kcal/mol

reactant: CCC1=C[CH:1]=[N:2]C1
product: CCC1=C[C:1][NH:2]C1
bonds: broken C1–H3; formed N2–H3
barrier: 79 ± 1 kcal/mol

reactant: C1=[C:2](C[CH3:1])C[N:3]=C1
product: C1=C[NH:3]C[C:2]12C[CH2:1]2
bonds: broken C1–H4; formed C1–C2, N3–H4
barrier: 81 ± 1 kcal/mol

reactant: C[CH2:1]C1=CC=[N:2]C1
product: C/[CH:1]=C1\C=C[NH:2]C1
bonds: broken C1–H3; formed N2–H3
barrier: 87 ± 1 kcal/mol